[1,5] shift of a group, calculated (gas phase, electronic energies; closed-shell steps only; machine-learned potential)

barrier in kcal/mol
- [NH2+]=C/C=C\O[B-](F)(F)F → NC(F)/C=C\OB(F)F: 28.6 ± 0.6
- C=CC(=C=NC)OC → CC/C=C(\C#N)OC: 42.4 ± 2.1
- C=C1C(N)=CSC1O → N/C(C=S)=C1\CC1O: 59.1 ± 0.6
- CNC#C/N=C(/C=O)CO → C=C(C=O)N=C=C(O)NC: 59.1 ± 0.7
- N=N/C(CF)=N\OCO → O=N/C(CF)=N\NCO: 59.4 ± 0.7
- C[C@@H]1C[C@H]1C#CC(N)=O → CC1C=C=C=C(N)OC1: 72.5 ± 0.7